Calculated reaction energies (gas phase, no zero-point energy; relative to separate molecules; products apart, ions in contact; from a machine-learned potential, ±3 kJ/mol)

product, reaction energy (kJ/mol)

C/N=C1\CC1=O.C1=NC2=C(C1)S2
C=N[C@]1([C@]23CC=N[C@H]2S3)CC1=O	-406  (addition)
CN1[C@H]2C[C@]3(SC3=N2)[C@]12CC2=O	-214  ([4+2] cycloaddition)

O[C@]1(Cl)CC=CN[C@]1(Cl)CBr
Cl.OC1(Cl)CC=CN/C1=C\Br	68  (loss of hydrogen chloride)
Cl.OC1(Cl)CC=CN=C1CBr	67  (loss of hydrogen chloride)
Cl.O=C1CC=CNC1(Cl)CBr	28  (loss of hydrogen chloride)
[O-][C@]1(Cl)CCC=[NH+][C@]1(Cl)CBr	121  ([1,4] hydrogen shift)
Cl.Oc1ccc[nH+]c1CBr.[Cl-]	24
C=CCNC(Cl)(CBr)C(=O)Cl	58
O[C@]1(Cl)CC=C[NH2+][C@]1(Cl)[CH-]Br	302  ([1,3] hydrogen shift)
ClC1=CC=CNC1(Cl)CBr.O	34  (loss of water)
C/C=C\NC(Cl)(CBr)C(=O)Cl	52

C=C(C#N)CS.CC/C(Br)=C\F
C=C(C#N)CS[C@H](F)[C@H](Br)CC	-109  (addition)

C[C@]1(P)[C@@H]2CCN1[C@@H]2N
CC(=P)[C@@H]1CCN[C@@H]1N	-104
C[C@@]1(P)NCC[C@@H]1C=N	-103